Calculated reactions, lowest barriers found (gas phase, electronic energies; ±0.6 kcal/mol)

N=C1N(O)C1(O)C(=O)Cl
* N=C(O)/N=C(/O)C(=O)Cl, barrier 15 kcal/mol, ΔE -78 kcal/mol
* N=C(N=O)/C(O)=C(\O)Cl, barrier 18 kcal/mol, ΔE -4 kcal/mol